Isomers, calculated energies in kcal/mol (gas phase, no zero-point energy; best shapes found; from a machine-learned potential)

| isomer | energy |
|---|---|
| C[C@@H](Br)[C@@H](C)C=N | 0.0 |
| CCC(Br)CC=N | 1.7 ± 0.5 |
| C[C@@H]1[C@H](Br)C[C@@H]1N | 8.5 ± 0.5 |

---

| isomer | energy |
|---|---|
| CC#C/C(SC)=C(/C)[SiH3] | 0.0 |
| CSC1=C=C(C)[SiH2]C1C | 10.5 ± 0.7 |
| CC=C=C(SC)C(C)=[SiH2] | 20.2 ± 0.6 |

---

| isomer | energy |
|---|---|
| CC1=NC[Si](C)(F)S1 | 0.0 |
| C=C1NC[Si](C)(F)S1 | 12.6 ± 0.6 |
| CC1=[NH+][CH-][Si](C)(F)S1 | 24.3 ± 0.6 |
| C=C=NC[Si](C)(F)S | 30.9 ± 0.6 |
| CC(=S)/N=C\[SiH](C)F | 45.3 ± 0.6 |
| C=[Si](F)C/N=C(/C)S | 72.8 ± 0.6 |

---

| isomer | energy |
|---|---|
| C[C@@H]1O[Si@](C)(O)N(O)S1 | 0.0 |
| C=CSN(O)[Si](C)(O)O | 8.7 ± 0.6 |
| C=CO[Si](C)(O)N(O)S | 18.2 ± 0.6 |
| CC1O[Si](C)(O)ON=[SH]1 | 24.1 ± 0.6 |

---

| isomer | energy |
|---|---|
| C=C(Br)/C(O)=N\BO | 0.0 |
| O=C1C(Br)CBN1O | 37.5 ± 0.6 |
| OC1=C(Br)CBN1O | 62.2 ± 0.6 |
| OC1=[N+](O)[BH2-]C=C1Br | 71.4 ± 0.6 |

---

| isomer | energy |
|---|---|
| C/C(S)=C1/OC(N)NC1=N | 0.0 |
| C/C(S)=C(\C#N)OC(N)N | 7.3 ± 0.7 |
| C=C(S)C(=C=N)OC(N)N | 41.1 ± 0.7 |

---

| isomer | energy |
|---|---|
| O=NC1C=C/C(=[O+]\CO)O1 | 0.0 |
| O=[N+](OCO)c1ccco1 | 21.4 ± 0.7 |
| O=[N+]=C1OC=CC1OCO | 48.4 ± 0.7 |

---

| isomer | energy |
|---|---|
| CCC(=O)C/C=C\O | 0.0 |
| CC/C(O)=C/CC=O | 3.7 ± 0.3 |
| CCC(O)/C=C\C=O | 12.5 ± 0.3 |
| CCC1C=CCOO1 | 64.6 ± 0.3 |
| C/C=C/C=C\COO | 78.1 ± 0.3 |

---

| isomer | energy |
|---|---|
| O=CCCC(=O)c1ccc(F)cc1 | 0.0 |
| O=C(/C=C\CO)c1ccc(F)cc1 | 12.4 ± 0.9 |
| O=C/C=C\C(O)c1ccc(F)cc1 | 18.9 ± 0.9 |
| Fc1ccc(C2C=CCOO2)cc1 | 72.7 ± 0.9 |

---

| isomer | energy |
|---|---|
| CC[C@@H](C(C)C)[Si@@H](O)Br | 0.0 |
| CC[C@@H](C(C)C)[Si@H](O)Br | 0.5 ± 0.6 |
| CC(C)C(C)(O)C[SiH2]Br | 38.1 ± 0.6 |
| CCC(O)([SiH2]Br)C(C)C | 45.4 ± 0.6 |
| CCC([OH2+])([SiH-]Br)C(C)C | 100.4 ± 0.6 |